Retro-[4+2] cycloaddition, calculated (gas phase, no zero-point energy; products apart; closed-shell steps only; from a machine-learned potential)

(barrier, reaction energy; kcal/mol)
- CC1=C=NCOC1(F)Cl → C=NC#CC.O=C(F)Cl: 25.4 ± 0.6, -4.2 ± 0.6
- CC1OC(O)=C=CC1(C)C → C#CC(=O)O.CC=C(C)C: 32.4 ± 0.5, -3.7 ± 0.4
- CC1=CSC=C=C1S → C#CC.S=CC#CS: 65.0 ± 0.6, 41.2 ± 0.6
- N[Si]1(N)C=C=NCC1S → C=CS.N#CC=[Si](N)N: 25.9 ± 0.6, 18.7 ± 0.6
- CC1=CCOCN1C → C=C/C(C)=N/C.C=O: 38.3 ± 0.6, 25.4 ± 0.6
- C[C@@H]1C=CCS[C@@]1(C)N(C)N → C=C/C=C/C.CC(=S)N(C)N: 44.9 ± 0.8, 17.0 ± 0.8
- [SiH3]C1=NCCNC1 → C=N.C=NC(=C)[SiH3]: 59.2 ± 0.5, 35.1 ± 0.5
- CC1OC(O)=C=CC1(C)C → CC(C)=CC#CO.CC=O: 46.9 ± 0.5, 16.4 ± 0.4
- CC1=NCC(C)CO1 → C=CC.C=NC(C)=O: 53.6 ± 0.6, 31.9 ± 0.6
- CC1=C=C(C)OC(=O)C1 → C=C=O.CC#CC(C)=O: 44.3 ± 0.4, 14.8 ± 0.4